Calculated reaction energies (gas phase, no zero-point energy; reactants and products apart; closed-shell steps only; ±0.03 eV)

{
  "reactant": "C=CBCO.OC=C=CS",
  "reactions_ev": [
    {
      "product": "O=C/C(=C\\S)CCBCO",
      "reaction_energy": -2.07,
      "type": "addition"
    }
  ]
}

{
  "reactant": "C/C=C\\CN(C=O)CF",
  "reactions_ev": [
    {
      "product": "C=CC(C)O/C=N/CF",
      "reaction_energy": 0.7,
      "type": "[3,3] sigmatropic shift"
    },
    {
      "product": "C=CCC.O=C/N=C/F",
      "reaction_energy": 1.19
    },
    {
      "product": "C=CCC.O=C/N=C\\F",
      "reaction_energy": 1.15
    },
    {
      "product": "C=CCC.O=C=NCF",
      "reaction_energy": 0.59
    }
  ]
}